Lowest calculated barriers found (gas phase, electronic energies; products apart; from a machine-learned potential, ±0.8 kcal/mol)

CSC(O)Cc1ccc(F)cc1

| product | barrier (kcal/mol) | reaction energy (kcal/mol) |
|---|---|---|
| CS.O=CCc1ccc(F)cc1 | 50.5 | 16.3 |
| C=C1C=CC(F)=CC1.CSC=O | 60.6 | 39.6 |
| CS/C=C/c1ccc(F)cc1.O | 67.6 | 12.3 |
| CS[C@]1(O)C[C@@]12C=C[C@H](F)C=C2 | 89.8 | 39.6 |
| CSC=O.Cc1ccc(F)cc1 | 90.4 | 7.8 |